Easiest reactions found, calculated (gas phase, no zero-point energy; reactants and products apart; closed-shell steps only; from a machine-learned potential)

**CC1=C(N)CS1**

| product | barrier (kJ/mol) | reaction energy (kJ/mol) | kind |
|---|---|---|---|
| C=C(N)C(C)=S | 113 ± 2 | -28 ± 2 | ring opening |
| C=C1SCC1=N.[H][H] | 280 ± 2 | 128 ± 2 | loss of hydrogen |
| C=C=C(N)CS | 300 ± 9 | 67 ± 2 |  |


**CPC1CO1.F/C=C\Br**

| product | barrier (kJ/mol) | reaction energy (kJ/mol) | kind |
|---|---|---|---|
| CP([C@@H]1CO1)[C@@H](F)CBr | 300 ± 3 | -127 ± 3 | addition |


**CNN1CC(C)C1=N**

| product | barrier (kJ/mol) | reaction energy (kJ/mol) | kind |
|---|---|---|---|
| C=N.CC1CN=C1N | 212 ± 2 | 7 ± 2 |  |
| CN[N-]CC(C)C#[NH+] | 294 ± 9 | 207 ± 9 | ring opening |
| CNNCC(C)C#N | 327 ± 2 | -40 ± 2 |  |
| CCCN(C#N)NC | 371 ± 2 | -12 ± 2 |  |